Calculated reaction energies (gas phase, electronic energies; reactants and products apart; ±0.6 kcal/mol)

**C/C=C\N(C)C.CCO**

| product | reaction energy (kcal/mol) |
|---|---|
| C/C=C\OCC.CNC | +2.5 |
| CC[C@H]([C@@H](C)O)N(C)C | -22.5 |
| C[C@H](O)[C@H](C)CN(C)C | -29.1 |

**CS/C=C\N(C)C.c1c[nH]cn1**

| product | reaction energy (kcal/mol) |
|---|---|
| CS[C@H]1[C@@H](N(C)C)[C@H]2N=C[C@@H]1N2 | -1.1 |
| CS/C(=C\N(C)C)C1C=NCN1 | +2.8 |
| CSC(CN(C)C)c1c[nH]cn1 | -24.0 |

**CC(=O)C=C=O.[SiH4]**

| product | reaction energy (kcal/mol) |
|---|---|
| CC(=O)C([SiH3])C=O | -25.1 |
| CC(C=C=O)O[SiH3] | -30.7 |
| C/C(=C\C=O)O[SiH3] | -38.0 |